[1,3] hydrogen shift, calculated barrier and reaction energy (electronic energies, gas phase; closed-shell steps only; from a machine-learned potential, ±0.02 eV)

(barrier, reaction energy; eV)
CN1OCNC1(S)NO>>CN1OCNC1([S-])[NH2+]O  1.10  +0.22
CC(C(=O)O)C(C)(C)C>>CC(=C(O)O)C(C)(C)C  3.39  +1.27
ON1C=CCC1S>>O[NH+]1C=CCC1[S-]  1.34  +0.67
O=C(O)C(Br)CCCl>>OC(O)=C(Br)CCCl  3.29  +0.97
COCC([SiH3])C(=O)O>>COCC([SiH3])=C(O)O  2.93  +0.81
O=C1CCN(C(F)Cl)C1>>OC1=CN(C(F)Cl)CC1  3.35  +0.54